Calculated barriers (electronic energies, gas phase; closed-shell steps only; ±0.02 eV)

reactant: CS[C@@]12C[C@@H](P1)C2=O
product: CSC(=C=O)CC=P
barrier: 1.20 eV

reactant: CS[C@@]12C[C@@H](P1)C2=O
product: CSC(=P)CC=C=O
barrier: 1.54 eV

reactant: CS[C@@]12C[C@@H](P1)C2=O
product: C=C(PC=C=O)SC
barrier: 1.66 eV

reactant: CS[C@@]12C[C@@H](P1)C2=O
product: CS[C@@]12C[C@H]3P1[C@]32O
barrier: 2.58 eV

reactant: CS[C@@]12C[C@@H](P1)C2=O
product: CSC1(C=O)CC=P1
barrier: 2.78 eV

reactant: CC(/C=C\[SiH3])CCN
product: C[C@@H]1CCN[C@H]1C[SiH3]
barrier: 1.99 eV

reactant: CC(/C=C\[SiH3])CCN
product: C[C@@H]1CCN[C@@H]([SiH3])C1
barrier: 2.69 eV

reactant: CC(/C=C\[SiH3])CCN
product: C[C@@H]1CCN[C@H]([SiH3])C1
barrier: 2.96 eV

reactant: C=C1CNCC1(C)C#CC
product: C=C=C1[C@]2(C)CNC[C@]12C
barrier: 2.40 eV

reactant: C=C1CNCC1(C)C#CC
product: C=C1CN2CC1(C)/C2=C\C
barrier: 3.66 eV